Calculated reactions, lowest barriers found (electronic energies, gas phase; reactants and products apart; closed-shell steps only)

Reactions of C1SCC12CS2.CN(O)SC=N
- C[N+]([O-])(SC=N)C1(CS)CSC1: reaction energy 0 ± 1 kcal/mol; Ea = 38 ± 1 kcal/mol

Reactions of COCS/C(C)=C(\C)CO
- C=C(CO)C(C)=S.COC: reaction energy 17 ± 1 kcal/mol; Ea = 65 ± 2 kcal/mol
- COCS[C@H](C)[C@@]1(C)CO1: reaction energy 10 ± 1 kcal/mol; Ea = 69 ± 1 kcal/mol
- C/C=C(/C)SCOC.C=O: reaction energy 17 ± 1 kcal/mol; Ea = 74 ± 1 kcal/mol
- C=O.CS/C(C)=C(\C)CO: reaction energy 10 ± 1 kcal/mol; Ea = 75 ± 1 kcal/mol
- C=O.CC(=S)C(C)(C)CO: reaction energy 2 ± 1 kcal/mol; Ea = 83 ± 2 kcal/mol
- C=C=C(C)CO.COCS: reaction energy 34 ± 1 kcal/mol; Ea = 85 ± 1 kcal/mol